Addition, calculated barrier and reaction energy (gas phase, electronic energies; relative to separate molecules; closed-shell steps only; from a machine-learned potential)

barrier, reaction energy in kJ/mol
BC(=C=O)CC.C=C1C=NC1=O>>C=C1C=[N+]([BH2-]C(=C=O)CC)C1=O  -16 ± 4  -71 ± 4
FC1=NCC1.NOC#CO>>NOC(=C=O)C1(F)CCN1  -1 ± 3  -247 ± 3
OC=C=NCO.SN1COCS1>>OC/N=C/C(O)SN1COCS1  79 ± 4  -173 ± 4
CCC(O)=S.O=C=C=CCS>>CCC(=O)SC(=C=O)CCS  98 ± 3  -174 ± 3
CC(S)C=N.CC1CC1=S>>C[C@H]1C=C1S[C@H](N)[C@H](C)S  129 ± 3  -23 ± 3
CP(F)CO.N=C1CC(Cl)C1>>CP(F)CO[C@@]1(N)C[C@@H](Cl)C1  157 ± 3  -75 ± 3
C=C=NSN=C.NC(F)N=C=O>>C=NS/N=C\CC(=O)/N=C(/N)F  181 ± 4  -127 ± 4
C=CC(C)F.N[C@H]1O[C@H]1S>>C[C@@H](F)[C@H](C)S[C@@H]1O[C@@H]1N  188 ± 3  -110 ± 3
CSC(=S)Cl.N#CCCBr>>CSC(S)(Cl)N=C=CCBr  191 ± 3  89 ± 3
C=CC(C)F.N[C@H]1O[C@H]1S>>C[C@@H](F)CCS[C@@H]1O[C@@H]1N  210 ± 3  -108 ± 3
NC(=O)/C=C/Cl.OC1(F)CCN1>>NC(=O)C[C@H](Cl)O[C@]1(F)CCN1  215 ± 4  -74 ± 4
C1=C[C@H]2N[C@H]2S1.C1CC2(C1)CN2>>C1CC2(C1)CN2[C@@H]1CS[C@@H]2N[C@@H]21  222 ± 4  -77 ± 4
C=C=CC1CN1.OC1=NCC1O>>OC1=NC[C@H]1OC/C=C/[C@H]1CN1  236 ± 4  -111 ± 4
CC(=O)CN=S.NN(Cl)C(=O)O>>CC(=O)CN(S)OC(=O)N(N)Cl  239 ± 9  46 ± 9
COP1=[O+]OC(=O)C=1[S-].CSC1CC1>>COP1=[O+]O[C@](O)([C@@H]2C[C@@H]2SC)C=1[S-]  316 ± 4  -57 ± 4